Calculated reaction path (gas phase, electronic energies; ±0.6 kcal/mol)

BrC[SiH2]C1=CC=COC1 → C=C(/C=C\C=O)[SiH2]CBr (ring opening)

Reactant (Å):
Br -0.6 -3.0 1.6
C -0.0 -2.9 -0.3
Si -0.6 -1.4 -1.1
C -0.1 0.2 -0.2
C 0.8 1.0 -0.8
C 1.2 2.2 -0.1
C 0.3 2.7 0.8
O -0.8 2.0 1.2
C -0.6 0.6 1.1
H -0.4 -3.8 -0.7
H 1.1 -3.0 -0.2
H -0.1 -1.3 -2.5
H -2.1 -1.5 -1.1
H 1.3 0.8 -1.7
H 2.0 2.9 -0.4
H 0.3 3.7 1.2
H 0.1 0.3 1.9
H -1.6 0.2 1.3

Transition state (Å), 23.9 kcal/mol above it:
Br -0.7 -3.3 1.4
C -0.1 -3.0 -0.4
Si -0.7 -1.3 -1.0
C 0.1 0.0 0.0
C 1.1 0.9 -0.5
C 1.2 2.2 -0.0
C 0.1 2.8 0.6
O -0.9 2.3 1.2
C -0.4 0.4 1.3
H -0.6 -3.8 -1.0
H 0.9 -3.1 -0.4
H -0.2 -1.2 -2.4
H -2.2 -1.3 -0.9
H 1.7 0.6 -1.3
H 1.9 2.9 -0.5
H -0.1 3.9 0.3
H 0.3 0.7 2.0
H -1.3 -0.1 1.7

Product (Å), at 10.5 kcal/mol:
Br 0.6 -3.4 0.7
C 0.2 -2.6 -1.1
Si -1.0 -1.2 -0.9
C -0.5 0.0 0.4
C 0.9 0.4 0.3
C 1.4 1.7 0.3
C 0.7 3.0 0.3
O -0.4 3.1 0.8
C -1.3 0.4 1.3
H -0.2 -3.4 -1.7
H 1.2 -2.3 -1.5
H -1.2 -0.6 -2.2
H -2.3 -1.8 -0.5
H 1.7 -0.4 0.2
H 2.5 1.8 0.2
H 1.2 3.8 -0.2
H -1.0 1.1 2.1
H -2.3 0.1 1.4

Bond lengths, start to saddle to product (Å; atoms in order): O8–C9 1.44, 2.00, 2.92